C=C/C=C/C=O with 5 partners: lowest computed barriers found (gas phase, no zero-point energy; relative to separate molecules; ±2 kJ/mol)

- ozone → C=C[C@@H]1OOO[C@H]1C=O (barrier 19 kJ/mol, reaction energy -203 kJ/mol)
- dimethylborane → C=CCC(C=O)B(C)C (barrier 20 kJ/mol, reaction energy -116 kJ/mol)
- cyclopentadiene → C=C[C@@H]1[C@@H](C=O)[C@H]2C=C[C@@H]1C2 (barrier 65 kJ/mol, reaction energy -92 kJ/mol)
- 1-methoxybutadiene → C=C[C@@H]1CC=C[C@H](OC)[C@H]1C=O (barrier 86 kJ/mol, reaction energy -138 kJ/mol)
- methanethiol → C=C/C=C/C(O)SC (barrier 133 kJ/mol, reaction energy -56 kJ/mol)